Calculated reactions (gas phase, no zero-point energy; relative to separate molecules; products apart, ions in contact; closed-shell steps only)

CC(=O)C1[O+:1]([BH3-:3])[CH2:2]1>>CC(=O)C([O:1][BH2:3])[CH3:2]
broken O1-C2, B3-H4; formed C2-H4
barrier 41.3 ± 0.5 kcal/mol, reaction energy -64.0 ± 0.5 kcal/mol

[BH3-][O+]1C[CH:1]1C(C)=[O:2]>>[BH3-][O+]1C/[C:1]1=C(/C)[OH:2]
broken C1-H3; formed O2-H3
barrier 69.5 ± 0.5 kcal/mol, reaction energy 23.1 ± 0.5 kcal/mol

[BH3-][O+]1CC1C([CH3:1])=[O:2]>>[BH3-][O+]1CC1C(=[CH2:1])[OH:2]
broken C1-H3; formed O2-H3
barrier 70.8 ± 0.5 kcal/mol, reaction energy 9.9 ± 0.5 kcal/mol

B[C@@H](C)B([C@@H](C)CS[BH2:1])[CH:2]=[O:3]>>B[C@@H](C)B1[C@@H](C)CS[BH:1][O:3][CH2:2]1
broken B1-H4; formed B1-O3, C2-H4
barrier 17.8 ± 0.8 kcal/mol, reaction energy -43.6 ± 0.8 kcal/mol

B[C@@H](C)B(C=O)[C@@H](C)[CH2:3][S:2][BH2:1]>>BC(C)B(C=O)C(C)[CH:3]1[BH2-:1][SH+:2]1
broken B1-H4, C3-H5; formed B1-C3, B1-H5, S2-H4
barrier 49.1 ± 0.8 kcal/mol, reaction energy 16.6 ± 0.8 kcal/mol

BSC[C@H:1]([CH3:2])[B:3]([C@@H](B)C)[CH:4]=O>>BSC[C@H:1]([B:3]([C@@H](B)C)[CH3:2])[CH:4]=O
broken C1-C2, B3-C4; formed C1-C4, C2-B3
barrier 49.4 ± 0.8 kcal/mol, reaction energy -11.5 ± 0.8 kcal/mol

C[C@H](C[C@@H:1]([OH:2])[SH:3])C(C)(C)P>>CC(C[CH:1]=[S:3])C(C)(C)P.[OH2:2]
broken C1-O2, S3-H4; formed O2-H4
barrier 42.0 ± 0.7 kcal/mol, reaction energy 12.9 ± 0.7 kcal/mol

C[C@H](C[C@@H:1]([OH:2])[SH:3])C(C)(C)P>>CC(C[CH:1]=[O:2])C(C)(C)P.[SH2:3]
broken C1-S3, O2-H4; formed S3-H4
barrier 49.0 ± 0.7 kcal/mol, reaction energy 13.4 ± 0.7 kcal/mol

C[C@@H](C(C)(C)P)[CH2:1][C@H:2](S)[OH:3]>>CC(C(C)(C)P)/[CH:1]=[CH:2]/S.[OH2:3]
broken C1-H4, C2-O3; formed O3-H4
barrier 71.5 ± 0.7 kcal/mol, reaction energy 12.6 ± 0.7 kcal/mol

C[C@@H](C(C)(C)P)[CH2:1][C@@H:2](O)[SH:3]>>CC(C(C)(C)P)[CH3:1].O[CH:2]=[S:3]
broken C1-C2, S3-H4; formed C1-H4
barrier 87.0 ± 2.1 kcal/mol, reaction energy 10.4 ± 0.7 kcal/mol

C1[C@@H]2C[C@@H](C2)C(=[S:1])[CH2:2]1>>C1[C@@H]2C[C@@H](C2)C([SH:1])=[CH:2]1
broken C2-H3; formed S1-H3
barrier 58.0 ± 0.6 kcal/mol, reaction energy 3.5 ± 0.6 kcal/mol

S=[C:1]1CC[C@@H]2C[C@H:2]1[CH2:3]2>>S=[CH:1]CCC1C[CH:2]=[CH:3]1
broken C1-C2, C3-H4; formed C1-H4
barrier 69.9 ± 0.6 kcal/mol, reaction energy 26.9 ± 0.6 kcal/mol

C1C[C@@H]2C[C@@H:2](C2)C1=[S:1]>>C1CC2C[C:2](=C1[SH:1])C2
broken C2-H3; formed S1-H3
barrier 70.7 ± 0.6 kcal/mol, reaction energy 44.1 ± 0.6 kcal/mol

S=[C:1]1[C@@H]2C[C@@H](C2)[CH2:3][CH2:2]1>>S=[CH:1][C@@H]1C[C@H]([CH:3]=[CH2:2])C1
broken C1-C2, C3-H4; formed C1-H4
barrier 80.8 ± 0.6 kcal/mol, reaction energy 21.3 ± 0.6 kcal/mol

CC1=C(C)[SiH2:1][CH:2]([PH2:3])C1>>C/C(C[CH:2]=[PH:3])=C(\C)[SiH3:1]
broken Si1-C2, P3-H4; formed Si1-H4
barrier 61.9 ± 0.6 kcal/mol, reaction energy 28.0 ± 0.6 kcal/mol

C[C:1]1=[C:2](C)[SiH2:3]C(P)C1>>C[C@@:1]12C[C@H](P)[Si@@H:3]1[C@H:2]2C
broken Si3-H4; formed C1-Si3, C2-H4
barrier 72.3 ± 2.1 kcal/mol, reaction energy 38.6 ± 0.6 kcal/mol

CC(C)([NH+:2]=[C:1]=NCC=O)[CH3:3]>>CC1(C)[NH+:2](/[CH:1]=N/CC=O)[CH2:3]1
broken C3-H4; formed C1-H4, N2-C3
barrier 61.4 ± 2.1 kcal/mol, reaction energy 14.8 ± 0.7 kcal/mol

C[C:2](C)([NH+:1]=C=NCC=O)[CH3:3]>>C[C:2](C)=[N+:1]=C=NCC=O.[CH4:3]
broken N1-H4, C2-C3; formed H4-C3
barrier 71.2 ± 0.7 kcal/mol, reaction energy 16.0 ± 0.7 kcal/mol

C[C:2](C)([NH+]=C=[N:1]CC=O)[CH3:3]>>C[C:2](C)=[NH+][C][N:1](CC=O)[CH3:3]
broken C2-C3; formed N1-C3
barrier 95.6 ± 0.8 kcal/mol, reaction energy 23.0 ± 0.7 kcal/mol

N[CH:1]1C=C(OOC(=O)N=O)[CH2:2]1>>N/[CH:1]=C/C(OOC(=O)N=O)=[CH2:2]
broken C1-C2
barrier 21.0 ± 0.8 kcal/mol, reaction energy -13.8 ± 0.8 kcal/mol

O=NC(=O)OOC1=C[CH:2]([NH2:1])[CH2:3]1>>O=NC(=O)OO/C(=C/[CH:2]=[NH:1])[CH3:3]
broken N1-H4, C2-C3; formed C3-H4
barrier 84.5 ± 0.8 kcal/mol, reaction energy -14.8 ± 0.8 kcal/mol

C([OH:1])#[C:2]c1ccon1.C=C(OC)[C:3]#[N:4]>>C=C(OC)[C:3]([C:2](=C=[O:1])c1ccon1)=[NH:4]
broken O1-H5; formed C2-C3, H5-N4
barrier 13.7 ± 1.0 kcal/mol, reaction energy -46.6 ± 1.0 kcal/mol

NO[CH:1](C=[C:3]=CO)[Cl:2]>>NO/[CH:1]=C/[C:3](=C\O)[Cl:2]
broken C1-Cl2; formed Cl2-C3
barrier 37.2 ± 0.6 kcal/mol, reaction energy -15.5 ± 0.6 kcal/mol

O[CH:2]=C=CC(Cl)O[NH2:1]>>O[C@H:2]1[C-]=C[C@@H](Cl)O[NH2+:1]1
formed N1-C2
barrier 42.3 ± 0.6 kcal/mol, reaction energy 33.4 ± 0.6 kcal/mol

C([CH:3]([O:2][NH2:1])[Cl:4])=[C:5]=C[OH:6]>>C(/[C:5](=C/[CH:3]=[O:2])[NH2:1])=[O:6].[ClH:4]
broken N1-O2, N1-H7, C3-Cl4, O6-H8; formed N1-C5, N1-H8, Cl4-H7
barrier 45.5 ± 0.6 kcal/mol, reaction energy -68.8 ± 0.6 kcal/mol

NOC(Cl)C=[C:1]=C[OH:2]>>NOC(Cl)/C=[CH:1]/C=[O:2]
broken O2-H3; formed C1-H3
barrier 51.8 ± 0.6 kcal/mol, reaction energy -24.4 ± 0.6 kcal/mol

C/[C:1](CN)=C(\C=[C:2]=O)NO>>C[C:1]1(CN)C(NO)=C[C:2]1=O
formed C1-C2
barrier 21.2 ± 0.7 kcal/mol, reaction energy -9.2 ± 0.7 kcal/mol

C/[C:1](CN)=C(\C=[C:2]=O)[NH:3][OH:4]>>C[C:1]1(CN)/C(=C/[C:2](=O)[OH:4])[NH:3]1
broken N3-O4; formed C1-N3, C2-O4
barrier 31.6 ± 2.1 kcal/mol, reaction energy -41.7 ± 0.7 kcal/mol

C1C[NH:4]C2=[C:3]1NO2.C[C:1]1=[CH:2]CN1O>>C[C@H:1]1N(O)C[C@@H:2]1[C@@:3]12CC[N:4]=C1ON2
broken N4-H5; formed C1-H5, C2-C3
barrier 29.0 ± 0.9 kcal/mol, reaction energy -53.0 ± 0.9 kcal/mol

O=CC1=C(F)[S:1][NH:2][CH2:3][O:4]1>>O=CC(C(F)=[S:1])=[O:4].[NH:2]=[CH2:3]
broken S1-N2, C3-O4
barrier 35.1 ± 0.6 kcal/mol, reaction energy 19.9 ± 0.6 kcal/mol

F[C:2]1=C(C=[O:1])OCNS1>>F[C:2]12SNCOC1=C[O:1]2
formed O1-C2
barrier 51.0 ± 0.6 kcal/mol, reaction energy 26.6 ± 0.6 kcal/mol

O=CC1=C(F)S[NH:1][CH2:2][O:3]1>>O=C/C(=C(\F)S[N:1]=[CH2:2])[OH:3]
broken N1-H4, C2-O3; formed O3-H4
barrier 62.7 ± 0.7 kcal/mol, reaction energy 9.2 ± 0.6 kcal/mol

O=C[C:1]1=C(F)[S:2][NH:3][CH2:4]O1>>O=C[CH:1](O[CH:4]=[NH:3])C(F)=[S:2]
broken S2-N3, C4-H5; formed C1-H5
barrier 65.3 ± 0.7 kcal/mol, reaction energy -6.9 ± 0.6 kcal/mol